Lowest calculated barriers found (electronic energies, gas phase; relative to the pair in contact; products in contact; closed-shell steps only; from a machine-learned potential, ±0.6 kcal/mol)

From O=C=CCC(=O)O.[NH4+]

| product | barrier (kcal/mol) | reaction energy (kcal/mol) |
|---|---|---|
| N.O=C1CCC(=[OH+])O1 | 16.0 | +5.9 |
| [NH3+]/C(O)=C\CC(=O)O | 53.4 | +0.4 |
| [NH3+]/C(O)=C/CC(=O)O | 60.4 | +2.0 |

From CC(=C=O)CCl.C[O-]

| product | barrier (kcal/mol) | reaction energy (kcal/mol) |
|---|---|---|
| C/C([C-]=O)=C\Cl.CO | 3.8 | +1.8 |
| C=C([C-]=O)CCl.CO | 10.7 | +10.0 |
| COC(C)([C-]=O)CCl | 23.4 | +2.2 |
| C=C=C=O.COC.[Cl-] | 66.9 | -6.1 |

From CC(=C=O)C(F)(F)F.[Br-]

| product | barrier (kcal/mol) | reaction energy (kcal/mol) |
|---|---|---|
| OC1=C(C(F)(F)F)C1.[Br-] | 55.2 | +27.8 |
| CC(=C=O)C(F)(F)Br.[F-] | 59.3 | +51.6 |